[1,2] shift of a group, calculated barrier and reaction energy (gas phase, electronic energies; closed-shell steps only)

(barrier, reaction energy; kJ/mol)
CC/C=C(/C)[N+](=O)[O-]>>CC/C=C(/C)ON=O  231 ± 2  1 ± 2
C/C=C/[N+](=O)[O-]>>C/C=C/ON=O  259 ± 2  8 ± 2
C/C(=C/C(F)F)[N+](=O)[O-]>>C/C(=C/C(F)F)ON=O  225 ± 3  -13 ± 3
CC(O)(Cl)C#CO>>C/C(O)=C(\Cl)[C]O  152 ± 2  6 ± 2
C=C(C)CC#N>>[C-]#[N+]CC(=C)C  258 ± 2  96 ± 2
CCP(CO)CC(C)(C)OC>>C=P(O)(CC)CC(C)(C)OC  282 ± 9  -19 ± 3